[1,3] hydrogen shift, calculated barrier and reaction energy (gas phase, electronic energies; closed-shell steps only; ±3 kJ/mol)

barrier, reaction energy in kJ/mol
CC1=NC(OC=N)CNC1 | C=C1CNCC(OC=N)N1 | 302 | +10
C/C=N/NCF | CC/N=N/CF | 306 | +32
C/C=C(/N)C(C)/C=N/C | CCC(=N)C(C)/C=N/C | 270 | -16
C=C(CCN)NC(=O)CC | C=C(CCN)/N=C(/O)CC | 204 | +49
O=C(S)C/C=C(\S)OCCl | OC(=S)C/C=C(\S)OCCl | 133 | +11
N[C@@H]1O[C@H](CO)C[SiH2]1 | [NH3+][C@@H]1O[C@H](CO)C[SiH-]1 | 260 | +171
N=C1CONC=C=N1 | NC1=CONC=C=N1 | 286 | +36
CC(N)CN=C=C(Cl)NS | CC(N)C/N=C/C(Cl)=N/S | 202 | -108
C=C/C=C(\N)CC | C=C[CH-]/C([NH3+])=C/C | 348 | +242
CO[C@@H](C(C)=O)[C@H](C)N | C=C(O)[C@H](OC)[C@H](C)N | 304 | +41